Loss of chloride, calculated (gas phase, electronic energies; relative to the pair in contact; machine-learned potential, ±0.6 kcal/mol)

(barrier; kcal/mol)
O=C=CCCl.[CH2-]C#N>>C=C=C=O.CC#N.[Cl-]  0.5
CN(C)/C=C/CCl.[OH-]>>C=C[C]N(C)C.O.[Cl-]  6.7
CN(C)/C=C/CCl.[OH-]>>C=C=CN(C)C.O.[Cl-]  9.7
CN(C)/C=C\Cl.[F-]>>C#CN(C)C.F.[Cl-]  10.6
CN(C)/C=C\Cl.[CH2-]C#N>>C#CN(C)C.CC#N.[Cl-]  14.0
O=C=CCCl.[BH4-]>>B.CC=C=O.[Cl-]  17.9